Easiest reactions found, calculated (gas phase, electronic energies; products apart; closed-shell steps only; machine-learned potential)

reaction, barrier, reaction energy (kJ/mol)
CCC1N=C=N/C(=N\CN)O1 -> CCC=O.N#CN=C=NCN | 37 ± 3 | -45 ± 3
CCC1N=C=N/C(=N\CN)O1 -> CC/C=N/C#N.NCN=C=O | 71 ± 3 | -125 ± 3
CCC1N=C=N/C(=N\CN)O1 -> CCC1N=CN=C(/N=C/N)O1 | 246 ± 3 | -219 ± 3
CCC1N=C=N/C(=N\CN)O1 -> C=C.NC/N=c1\ncnco1 | 260 ± 3 | -40 ± 3
CCC1N=C=N/C(=N\CN)O1 -> CCC1N[C]N=C(/N=C/N)O1 | 319 ± 3 | -59 ± 3
CCC1N=C=N/C(=N\CN)O1 -> CCC1N=C2N=C(NCN2)O1 | 320 ± 3 | 38 ± 3
C[C@@H]1ON(C)[C@]1(C)O -> C/N=C(/C)O.CC=O | 173 ± 9 | -137 ± 2
C[C@@H]1ON(C)[C@]1(C)O -> C=CC(C)(O)N(C)O | 267 ± 2 | -8 ± 2